Substituent effects on [R]C[Si](C)(C)Cl with hydrogen chloride, calculated (electronic energies, gas phase; relative to separate molecules; lowest routes found; machine-learned potential, ±0.03 eV)

R = cyclopropyl: C[Si](C)(Cl)CC1CC1.Cl → C.C[Si](Cl)(Cl)CC1CC1

barrier, eV
C[Si](C)(Cl)CCC(=O)O.Cl → C.C[Si](Cl)(Cl)CCC(=O)O: 2.04
C[Si](C)(Cl)CC(F)F.Cl → C.C[Si](Cl)(Cl)CC(F)F: 1.90
CC#CC[Si](C)(C)Cl.Cl → C.CC#CC[Si](C)(Cl)Cl: 1.73
C[Si](C)(Cl)CB(O)O.Cl → C.C[Si](Cl)(Cl)CB(O)O: 1.74
C[Si](C)(Cl)CC1CC1.Cl → C.C[Si](Cl)(Cl)CC1CC1: 1.97
C[Si](C)(C)Cl.Cl → C.C[Si](C)(Cl)Cl: 1.64
C#CC[Si](C)(C)Cl.Cl → C.C#CC[Si](C)(Cl)Cl: 1.72